Computed reactions and barriers (electronic energies, gas phase; products apart; ±0.7 kcal/mol)

reactant: C[C@@H]1COC[C@:2]([S:1]C)([OH:3])O1
product: CC1COC[C:2](=[O:3])O1.C[SH:1]
bonds: broken S1–C2, O3–H4; formed S1–H4
reaction energy: 4.0 kcal/mol
barrier: 42.6 kcal/mol

reactant: CS[C@@:1]1([OH:2])COC[C@H](C)[O:3]1
product: CS[C:1](COCC(C)[OH:3])=[O:2]
bonds: broken C1–O3, O2–H4; formed O3–H4
reaction energy: -2.5 kcal/mol
barrier: 47.0 kcal/mol

reactant: CS[C@@:1]1(O)[CH2:2]OC[C@H](C)[O:3]1
product: CS/[C:1](O)=[CH:2]/OCC(C)[OH:3]
bonds: broken C1–O3, C2–H4; formed O3–H4
reaction energy: 14.1 kcal/mol
barrier: 72.7 kcal/mol

reactant: CS[C@@]1(O)COC[C@H:1]([CH3:2])[O:3]1
product: CSC(O)(COC[CH:1]=[CH2:2])[OH:3]
bonds: broken C1–O3, C2–H4; formed O3–H4
reaction energy: 15.1 kcal/mol
barrier: 76.0 kcal/mol

reactant: C[C@H]1COC[C@@:3]([S:2][CH3:1])([OH:4])O1
product: CC1COC[C:3](=[S:2])O1.[CH3:1][OH:4]
bonds: broken C1–S2, C3–O4; formed C1–O4
reaction energy: 23.1 kcal/mol
barrier: 86.2 kcal/mol